Calculated reactions, lowest barriers found (gas phase, no zero-point energy; products apart; machine-learned potential, ±2 kJ/mol)

# CC(O)(O)C#CN
- CC(=O)C#CN.O: barrier 178 kJ/mol, reaction energy 12 kJ/mol  (loss of water)
- CC(O)=C=C(N)O: barrier 227 kJ/mol, reaction energy -30 kJ/mol  ([1,3] shift of a group)
- C#CN.CC(=O)O: barrier 247 kJ/mol, reaction energy -14 kJ/mol  (loss of acetic acid)
- C=C(O)C#CN.O: barrier 279 kJ/mol, reaction energy 64 kJ/mol  (loss of water)
- CC(O)(O)C=C=N: barrier 309 kJ/mol, reaction energy -61 kJ/mol
- C.NC#CC(=O)O: barrier 341 kJ/mol, reaction energy -23 kJ/mol  (loss of methane)

# C=C1OCC1(N)Br
- Br.C=C1OCC1=N: barrier 106 kJ/mol, reaction energy 69 kJ/mol  (loss of hydrogen bromide)
- C#CC(N)(Br)CO: barrier 371 kJ/mol, reaction energy 23 kJ/mol

# CNC1=CC(C)(O)C1
- C=C(/C=C(\C)O)NC: barrier 130 kJ/mol, reaction energy -27 kJ/mol  (ring opening)
- C=C(/C=C(/C)O)NC: barrier 165 kJ/mol, reaction energy -52 kJ/mol  (ring opening)
- C=C(CC(C)=O)NC: barrier 250 kJ/mol, reaction energy -77 kJ/mol
- CN=C=CC(C)(C)O: barrier 380 kJ/mol, reaction energy 3 kJ/mol

# CC(C)=C1NCP/C1=C(\C)O
- CC(=O)C1=C(C(C)C)NCP1: barrier 61 kJ/mol, reaction energy -57 kJ/mol  ([1,5] hydrogen shift)